Calculated relative energies of isomers, kcal/mol (gas phase, no zero-point energy; best shapes found; ±0.6 kcal/mol)

CS(=O)C/C=C/CCl  0.0
C[S+](O)[CH-]/C=C/CCl  22.7
[CH2-][S+](O)C/C=C/CCl  28.3

N#CC1NCCN1O  0.0
N=C1C=NC1CNO  29.8
N=C1[C@H]2CN(O)[C@@H]1N2  30.9
N=C=CN(O)CC=N  36.0